[R]C=CCCl with methanethiolate (substitution at carbon): computed barriers for 7 substituents R (gas phase, no zero-point energy; relative to the pair in contact; products in contact; lowest routes found; ±0.03 eV)

R = cyclopropyl: C[S-].ClC/C=C/C1CC1 → CSC/C=C/C1CC1.[Cl-]

barrier, reaction energy (eV)
isopropenyl: 0.24, -1.35
methylthio: 0.50, -1.11
methylsulfinyl: 0.34, -1.20
cyclopropyl: 0.20, -1.58
carbamoyl: 0.44, -1.32
hydroxy: 0.91, -0.68
trifluoromethoxy: 0.16, -1.63